Calculated relative energies of isomers, kcal/mol (gas phase, electronic energies; best shapes found; from a machine-learned potential)

COC1(F)NCS1 < C=[NH+]C(F)([S-])OC < CO/C(F)=[NH+]/C[S-]
0.0, 21.6 ± 0.5, 28.4 ± 0.5

---

O=C/N=N/B(F)PC=O < O=C[N+]1=N[B-]2(F)PC2O1 < O=CN1OC2[PH]3=[N+]1[B-]23F
0.0, 33.3 ± 0.7, 34.1 ± 0.7

---

COC1(C(C)C)CNP(Br)O1 < CO[C@@]1([C@H](C)CBr)CNPO1 < CO/C(CNPO)=C(/C)CBr < CO[C@](O)(CN=P)[C@H](C)CBr
0.0, 28.8 ± 0.8, 39.3 ± 0.8, 60.7 ± 0.8

---

C=C/N=C\SC < C=N/C=C/SC < CS[C@@H]1[C@@H]2CN12 < CSC1[C-]2C[NH+]21
0.0, 4.3 ± 0.4, 31.3 ± 0.4, 72.1 ± 0.4

---

CBS/C=N/CC(=O)OC < C[BH2-][S+]=C=NCC(=O)OC < C[BH2-]Sc1[nH+]cc(OC)o1 < C[BH2-][S+]=C=N/C=C(/O)OC
0.0, 27.8 ± 0.7, 28.5 ± 0.7, 50.5 ± 0.7

---

O=NC(CO)c1ccccc1 < O=NOCCc1ccccc1 < C1=C[C@@H]2ON3OCCC2=C[C@@H]13
0.0, 3.5 ± 0.8, 76.5 ± 0.8